Loss of carbon monoxide: 12 computed examples (electronic energies, gas phase; closed-shell steps only)

(barrier; eV)
C[C@]12CC[C@H](C1)C(=O)OC2=S → C[C@]12CC[C@H](C1)OC2=S.[C-]#[O+]: 3.55 ± 0.03
C=C(S)OC#CN(O)C=O → C=C(S)OC=C=NO.[C-]#[O+]: 1.98 ± 0.03
O=CC1=NCC=C1 → [C-]#[O+].[C]1C=CCN1: 2.86 ± 0.02
C=C=C=CC=O → C#CC=C.[C-]#[O+]: 1.81 ± 0.01
CC(C)(C)C(=O)CC(=O)O → CC(C)(C)C(=O)CO.[C-]#[O+]: 4.75 ± 0.02
C[Si](C)(C)C(=O)CC(=O)O → C=C(O)O[Si](C)(C)C.[C-]#[O+]: 1.50 ± 0.03
O=CC(=O)CC(=O)O → O=C(O)C[C]O.[C-]#[O+]: 2.80 ± 0.01
C=C=C=CC=O → C=C=C=C.[C-]#[O+]: 3.21 ± 0.09
C[Si](C)(C)C(=O)CC(=O)O → C[Si](C)(C)CC(=O)O.[C-]#[O+]: 2.05 ± 0.03
O=C1C=COC(F)C1=O → O=C1C=COC1F.[C-]#[O+]: 2.59 ± 0.03
CC1=C(O)NC(=C=O)C1 → CC1=C(O)N=CC1.[C-]#[O+]: 2.72 ± 0.03
CC(C)C1(O)PC1=O → CC(C)C(=O)P.[C-]#[O+]: 2.09 ± 0.03